Computed reactant, transition state and product (electronic energies, gas phase; ±0.02 eV)

CC1=NC(=O)NC1P → CC(N=C=O)C(=N)P

Reactant (Å):
C -0.712 0.999 -1.642
C -0.697 0.079 -0.475
N -1.750 -0.445 0.029
C -1.333 -1.265 1.137
O -2.063 -1.855 1.886
N 0.047 -1.256 1.168
C 0.579 -0.318 0.225
P 1.351 1.167 1.078
H -0.360 1.990 -1.349
H -0.046 0.634 -2.424
H -1.722 1.080 -2.030
H 0.540 -1.606 1.969
H 1.282 -0.770 -0.476
H 2.522 0.490 1.487
H 1.974 1.693 -0.078

Transition state (Å), 1.88 eV above it:
C -0.696 1.165 -1.448
C -0.607 0.095 -0.407
N -1.700 -0.620 -0.045
C -1.414 -1.263 1.121
O -2.044 -2.046 1.790
N -0.059 -0.870 1.492
C 0.457 -0.043 0.575
P 1.991 0.910 0.806
H -1.208 2.026 -1.022
H 0.282 1.478 -1.805
H -1.284 0.800 -2.284
H 0.449 -1.344 2.219
H 0.373 -0.667 -0.738
H 2.880 -0.188 0.813
H 2.192 1.188 -0.561

Product (Å), at 0.63 eV:
C -0.773 1.297 -0.948
C -0.379 -0.135 -0.590
N -1.557 -0.915 -0.341
C -1.987 -1.477 0.644
O -2.579 -2.072 1.457
N 0.252 -0.709 1.654
C 0.597 -0.143 0.572
P 2.166 0.810 0.343
H -1.260 1.770 -0.096
H 0.099 1.887 -1.228
H -1.466 1.284 -1.785
H 0.961 -0.643 2.382
H 0.133 -0.578 -1.448
H 3.003 -0.186 0.885
H 2.401 0.428 -0.997

Bond lengths, start to saddle to product (Å; atoms in order): C4-N6 1.38, 1.46, 2.57; C7-H13 1.09, 1.46, 2.12; C2-H13 2.15, 1.28, 1.09